Calculated reactions (gas phase, no zero-point energy; relative to separate molecules; closed-shell steps only)

Reactant: C=COC.COCS(C)(=O)=O
Product: C=S(=O)(COC)OC(C)OC
Barrier: 214 ± 3 kJ/mol

Reactant: CN.COC[SiH3]
Product: CN[SiH2]COC.[H][H]
Barrier: 178 ± 2 kJ/mol

Reactant: CN.COC[SiH3]
Product: CN[SiH3].COC
Barrier: 192 ± 2 kJ/mol

Reactant: CN.COC[SiH3]
Product: C.COC[SiH2]N
Barrier: 341 ± 2 kJ/mol

Reactant: CN.COC[SiH3]
Product: COC.NC[SiH3]
Barrier: 362 ± 2 kJ/mol

Reactant: CN.COC[N+](=O)[O-]
Product: CN[N+]([O-])(O)COC
Barrier: 210 ± 2 kJ/mol

Reactant: CN.COC[N+](=O)[O-]
Product: CNON(O)COC
Barrier: 212 ± 9 kJ/mol

Reactant: CN.COC[N+](=O)[O-]
Product: C=[NH2+].COCN([O-])O
Barrier: 219 ± 9 kJ/mol

Reactant: CN.COCCF
Product: CNCCOC.F
Barrier: 270 ± 2 kJ/mol

Reactant: CN.COC[Si](C)(C)C
Product: C.CN[Si](C)(C)COC
Barrier: 208 ± 3 kJ/mol

Reactant: CN.COC[Si](C)(C)C
Product: CNC.C[Si](C)(C)CO
Barrier: 306 ± 3 kJ/mol

Reactant: CN.COCC(C)=O
Product: CNC(C)(O)COC
Barrier: 107 ± 2 kJ/mol

Reactant: CN.COCC(C)=O
Product: C.CNC(=O)COC
Barrier: 263 ± 2 kJ/mol